Calculated relative energies of isomers, kcal/mol (gas phase, electronic energies; best shapes found; from a machine-learned potential, ±0.7 kcal/mol)

O=C[C@]12P[C@H]1CCNC2=O < O=C1NCC[C@H]2PC(=O)[C@@H]12 < O=C=C1C(=O)NCCC1P < O=C=C1C(O)=NCCC1P < O=C=CC(P)CCN=C=O < C=NC(=O)C(=C=O)C(C)P < O=C1O[C@H]2N3CC[C@H](P)[C@]123
0.0, 2.3, 6.2, 16.2, 24.7, 29.1, 50.1

NC/C=C/OC(=O)F < O=C(F)NCC1CO1 < O=C(F)OCC1CN1 < O[C@]1(F)OC[C@H]2CN21
0.0, 2.2, 8.5, 10.0

C[C+](CO)c1ccc(F)cc1 < CC(C=[OH+])c1ccc(F)cc1 < C/C(C=[OH+])=C1\C=CC(F)=CC1 < C=C(C[OH2+])c1ccc(F)cc1 < C/C(=C/[OH2+])c1ccc(F)cc1
0.0, 0.6, 6.5, 13.9, 14.9

O=CCC(F)F < O/C=C/C(F)F < OC(F)/C=C/F < OC(F)/C=C\F
0.0, 6.8, 11.1, 11.2